Calculated reactions (electronic energies, gas phase; products apart; from a machine-learned potential)

C=C(O/C(=C\SS)N=[CH2:1])[N:2]=N>>C=C1OC(/C=[S+]/S)=N[CH2:1][N:2]1[NH-]
formed C1-N2
barrier 119 ± 3 kJ/mol, reaction energy 68 ± 9 kJ/mol

N=NC([O:3]/[C:2](=C\SS)N=[CH2:1])=[CH2:4]>>N=NC(=[O:3])[CH2:4][CH2:1]N=[C:2]=CSS
broken C2-O3; formed C1-C4
barrier 161 ± 3 kJ/mol, reaction energy -45 ± 3 kJ/mol

C=N/C(=[CH:1]/SS)[O:2][C:3](=C)N=[NH:4]>>C=NC([CH:1](SS)[NH:4]N=[C:3]=C)=[O:2]
broken O2-C3; formed C1-N4
barrier 200 ± 3 kJ/mol, reaction energy -31 ± 3 kJ/mol

C=N/C(=C/SS)OC(N=[NH:2])=[CH2:1]>>C=N/C(=C/SS)OC(=[N+]=[N-:2])[CH3:1]
broken N2-H3; formed C1-H3
barrier 212 ± 9 kJ/mol, reaction energy 17 ± 3 kJ/mol

C=N/C(=[CH:1]/SS)[O:2][C:3](N=N)=[CH2:4]>>C=NC([CH2:1]SS)=[O:2].N=N[C:3]#[CH:4]
broken O2-C3, C4-H5; formed C1-H5
barrier 266 ± 3 kJ/mol, reaction energy 128 ± 3 kJ/mol